Loss of hydrogen fluoride: 22 computed examples (gas phase, electronic energies; products apart; closed-shell steps only; machine-learned potential)

(barrier, reaction energy; kJ/mol)
FC1PN=C(Br)S1>>Brc1npcs1.F  184 ± 2  -39 ± 2
ONC1=NC(F)CN1>>F.ONC1=NCC=N1  185 ± 2  44 ± 2
CC[C@@H](ON)[C@](C)(F)P>>CCC(ON)C(C)=P.F  207 ± 3  42 ± 3
C/C=C/C(N)F>>CC=C=CN.F  227 ± 2  131 ± 2
FC1N=CCO1>>F.c1cocn1  229 ± 2  -2 ± 2
CC[C@@H](/C=C(\C)Cl)[C@@H](O)F>>CCC(/C=C(\C)Cl)=C\O.F  245 ± 3  76 ± 3
CC(C)C(F)CS>>CC(C)/C=C/S.F  250 ± 2  61 ± 2
CCC(C)(F)C#CCl>>C/C=C(\C)C#CCl.F  251 ± 2  47 ± 2
CC(C)C(F)CS>>CC(C)=CCS.F  252 ± 2  55 ± 2
CC(C)(F)OC#CCO>>C=C(C)OC#CCO.F  257 ± 3  96 ± 3
CCC(C)CCF>>C=CC(C)CC.F  260 ± 2  50 ± 2
C=CCC(C)(F)F>>C=C/C=C(/C)F.F  269 ± 2  77 ± 2
C=CCC(C)(F)F>>C=CCC(=C)F.F  274 ± 2  104 ± 2
CC(F)(Cl)C1(Cl)C=C1>>C=C(Cl)C1(Cl)C=C1.F  275 ± 2  76 ± 2
FC1C=NCNC1>>C1=CNCN=C1.F  277 ± 2  14 ± 2
C[C@@H](O)O[C@@H](C)CF>>C=C(C)OC(C)O.F  279 ± 2  33 ± 2
C[C@@H](O)[C@](C)(F)C(=S)CN>>C/C(O)=C(/C)C(=S)CN.F  287 ± 3  38 ± 3
C/C(F)=C(/S)C(Br)CO>>C=C=C(S)C(Br)CO.F  311 ± 3  114 ± 3
CN[SiH2]CF>>C=[SiH]NC.F  314 ± 1  91 ± 1
CNC1=NCCCC1F>>CNC1=CCCC=N1.F  321 ± 3  83 ± 3
C/C(=N\[SiH3])C(C)(C)F>>CC(C)=C(C)N=[SiH2].F  361 ± 3  142 ± 2
CCCOC(CF)OC>>CCCOC1CCO1.F  387 ± 3  37 ± 3